Calculated reaction energies (electronic energies, gas phase; products apart; ±0.6 kcal/mol)

From C/C=N\[C@@H]1SC[C@@H]1C

| product | reaction energy (kcal/mol) |
|---|---|
| CC=[N+]=CC(C)C[S-] | +31.5 |
| C=C/N=C\C(C)CS | +3.7 |
| C=CCS/C=N\CC | +2.7 |
| C/C=N\C=S.C=CC | +20.6 |